Isomers by computed energy, kcal/mol (gas phase, no zero-point energy; best shapes found)

O=C1C=C(S)C(=O)N1 < O=C1C=C([S-])C(O)=[NH+]1 < O=C1N=C(O)C=C1S < O=C1C=C(S)C(O)=N1 < O=C1NC(O)=C=C1S < N=C1OC1(S)C=C=O
0.0, 16.8 ± 0.6, 18.7 ± 0.6, 22.0 ± 0.6, 62.5 ± 0.6, 72.1 ± 0.6

---

CCC1CCSC1=O < CCC1=C(O)SCC1 < C=CC(CC)C(=O)S < C=CC(CC)C(O)=S < CCC(C=O)CC=S < CCC(=C=O)CCS
0.0, 19.7 ± 0.6, 21.8 ± 0.6, 24.1 ± 0.6, 32.4 ± 0.6, 32.8 ± 0.6

---

CC(C)/C=C/C(=O)O < C[C@H]1CC(=O)C[C@@H]1O < CC(C)C1CC(=O)O1 < CC(C)C(O)C=C=O
0.0, 4.6 ± 0.3, 7.3 ± 0.3, 25.5 ± 0.3

---

N#C/C(S)=C\CBr < N#CC(=S)CCBr < N=C1C(=S)CC1Br < [C-]#[N+]C(=S)CCBr
0.0, 0.7 ± 0.5, 17.3 ± 0.5, 19.8 ± 0.5

---

[NH+]#CN(CCC(=O)O)[N+](=O)[O-] < N#CN(CCC(O)=[OH+])[N+](=O)[O-] < N=C1O[C@H](O)C[C@@H]2O[N+](=O)N12
0.0, 5.0 ± 0.8, 27.3 ± 0.8

---

C/C([O-])=C/[N+](C)=O < C=[N+]([O-])CC(C)=O < CC12CN(CO1)O2 < C=NOC1(C)CO1 < C=C([O-])C[N+](C)=O
0.0, 4.6 ± 0.5, 18.4 ± 0.5, 20.7 ± 0.5, 43.8 ± 2.1

---

C=C=CC(=C=C)OC < C#CCC(=C=C)OC < C#CC1C(C)=C1OC
0.0, 3.3 ± 0.3, 17.9 ± 0.3

---

CC1C=C(O)C(=O)C1 < CC1=CC(=O)C(O)C1 < CC1C=C(O)C(O)=C1 < CC1=CC(O)=C(O)C1 < CC1=CC(O)C(O)=C1
0.0, 3.4 ± 0.3, 16.2 ± 0.3, 18.4 ± 0.3, 20.3 ± 0.3

---

C[C@@H](O)[C@H](O)C(=O)F < C[C@H]1O[C@](O)(F)[C@H]1O < CC([CH-][OH2+])OC(=O)F
0.0, 15.1 ± 0.6, 69.7 ± 0.6

---

C/N=C1\[C@H](N)CN[C@H]1C < C=NC(C)/C(=C/N)NC < C/N=C1\[C@H](C)N(C)[C@H]1N
0.0, 15.1 ± 0.6, 19.3 ± 0.6